Calculated reactions, lowest barriers found (electronic energies, gas phase; products apart; closed-shell steps only; ±0.5 kcal/mol)

C[C@@H](CN)N1O[C@@H](S)C1=O

| product | barrier (kcal/mol) | reaction energy (kcal/mol) | kind |
|---|---|---|---|
| CC(CN)N(O)C(=O)C=S | 41.3 | -4.2 |  |

CN(C=O)CON

| product | barrier (kcal/mol) | reaction energy (kcal/mol) | kind |
|---|---|---|---|
| CN1CONC1O | 48.2 | 12.2 |  |
| C=NC.NOC=O | 60.9 | 22.1 |  |
| C=NCON.C=O | 94.8 | 45.0 | loss of formaldehyde |